Lowest calculated barriers found (electronic energies, gas phase; reactants and products apart)

**CC(=O)/[N+](C)=C\C1CC1**
  CC1=[N+](C)C=CCCO1   activation energy 150 ± 3 kJ/mol   reaction energy -53 ± 3 kJ/mol  ([1,5] shift of a group)
  C/C=C/C=[N+](/C)C(C)=O   activation energy 257 ± 3 kJ/mol   reaction energy -46 ± 3 kJ/mol

* * *

**C=C(F)N=O.CPC(C)CCl**
  C=C(F)N1O[PH]1(C)C(C)CCl   activation energy 66 ± 3 kJ/mol   reaction energy -92 ± 3 kJ/mol  ([2+1] cycloaddition)
  CPC(C)CO/N=C(\F)CCl   activation energy 236 ± 9 kJ/mol   reaction energy -128 ± 3 kJ/mol
  C[C@H](CCl)P(C)[C@](C)(F)N=O   activation energy 240 ± 3 kJ/mol   reaction energy -121 ± 3 kJ/mol  (addition)

* * *

**COC#CC#N.NC(Br)O[SiH3]**
  CO/C=C(/C#N)[SiH2]OC(N)Br   activation energy 148 ± 3 kJ/mol   reaction energy -235 ± 3 kJ/mol  (addition)
  COC=C=C=N[SiH2]OC(N)Br   activation energy 153 ± 3 kJ/mol   reaction energy -157 ± 3 kJ/mol  (addition)

* * *

**CC(C)N(NS)C(C)OC=O**
  C=CN(NS)C(C)C.O=CO   activation energy 144 ± 3 kJ/mol   reaction energy +67 ± 3 kJ/mol  (loss of formic acid)
  CC(C)[NH+](N[S-])C(C)OC=O   activation energy 145 ± 3 kJ/mol   reaction energy +102 ± 3 kJ/mol  ([1,3] hydrogen shift)
  C.C=CN(NS)C(C)OC=O   activation energy 380 ± 9 kJ/mol   reaction energy +79 ± 3 kJ/mol  (loss of methane)

* * *

**C=[N+](CSC)C(C)=O**
  C=NC[S+](C)C(C)=O   activation energy 87 ± 2 kJ/mol   reaction energy +49 ± 2 kJ/mol  ([1,3] shift of a group)
  C=[S+]CN(C)C(C)=O   activation energy 132 ± 2 kJ/mol   reaction energy +27 ± 2 kJ/mol  ([1,5] hydrogen shift)

* * *

**C=N/C(C)=C\O.OC1O/C1=C\Cl**
  C[C@H](C=O)NC[C@@H](Cl)C(=O)C=O   activation energy 107 ± 4 kJ/mol   reaction energy -220 ± 4 kJ/mol

* * *

**CCC(N)(SCN)C(C)(C)N**
  CCC(=N)C(C)(C)N.NCS   activation energy 184 ± 3 kJ/mol   reaction energy +58 ± 3 kJ/mol
  C=N.CCC(N)(S)C(C)(C)N   activation energy 226 ± 3 kJ/mol   reaction energy +91 ± 3 kJ/mol
  C=C(C)C(N)(CC)SCN.N   activation energy 322 ± 3 kJ/mol   reaction energy +76 ± 3 kJ/mol  (loss of ammonia)
  C=C.CC(C)(N)[C-]([NH3+])SCN   activation energy 358 ± 3 kJ/mol   reaction energy +292 ± 3 kJ/mol  (loss of ethylene)

* * *

**CSC(=O)NN.N/N=C(\N)CCl**
  CSC(O)(NN)N(N)/C(N)=C/Cl   activation energy 157 ± 4 kJ/mol   reaction energy +94 ± 4 kJ/mol  (addition)
  CS[C@](O)(NN)[C@@](N)(CCl)N=N   activation energy 189 ± 4 kJ/mol   reaction energy +87 ± 4 kJ/mol  (addition)
  CSC(O)(NN)N/C(CCl)=N\N   activation energy 207 ± 4 kJ/mol   reaction energy +36 ± 4 kJ/mol  (addition)
  CS.N/N=C(/CCl)NC(=O)NN   activation energy 212 ± 4 kJ/mol   reaction energy +9 ± 4 kJ/mol
  CSC(O)(NN)N(N)C(=N)CCl   activation energy 234 ± 4 kJ/mol   reaction energy +85 ± 4 kJ/mol  (addition)